Calculated relative energies of isomers, kcal/mol (gas phase, electronic energies; best shapes found; ±0.4 kcal/mol)

| isomer | energy |
|---|---|
| CCC#CC(C)(C)C(C)CC | 0.0 |
| CC/C=C1\C(C)(C)C1(C)CC | 4.0 |
| CCC(C)C(C)(C)C=C1CC1 | 8.8 |

---

| isomer | energy |
|---|---|
| CS[C@H]1[C@@H]2C[C@@]21C=O | 0.0 |
| C#CC/C=C/S(C)=O | 17.3 |
| CS(=O)/C=C/C1C=C1 | 34.3 |
| C#CC/C=C/[S+]([CH2-])O | 47.1 |
| C#CC/C=[C-]/[S+](C)O | 55.6 |

---

| isomer | energy |
|---|---|
| CCC1(O)CCC(=O)O1 | 0.0 |
| CCC(=O)CCC(=O)O | 0.7 |
| CC1C(=O)CCC1(O)O | 9.3 |
| C/C=C(/O)CCC(=O)O | 13.9 |
| CC/C(O)=C/CC(=O)O | 13.9 |
| C/C=C1/CCC(O)(O)O1 | 19.7 |
| CCC(=O)CC=C(O)O | 22.9 |
| CCC1(O)CC=C(O)O1 | 25.0 |

---

| isomer | energy |
|---|---|
| C=COC(=O)N=C=O | 0.0 |
| O=C1N=C2OC2CO1 | 54.4 |
| O=C1N=C2OCC1O2 | 81.0 |